Computed reactions, easiest found (electronic energies, gas phase; relative to separate molecules; products apart, ions in contact; closed-shell steps only)

CN(C)CCl.NN

| product | barrier (kcal/mol) | reaction energy (kcal/mol) |
|---|---|---|
| CNC.NNCCl | 89.6 ± 0.5 | 1.8 ± 0.5 |
| CNCCl.CNN | 91.3 ± 2.1 | 1.0 ± 0.5 |


NN.OCCCl

| product | barrier (kcal/mol) | reaction energy (kcal/mol) |
|---|---|---|
| N[NH2+]CCO.[Cl-] | 53.4 ± 0.4 | -9.4 ± 0.4 |


N#Cc1ccc(CCl)cc1.[N-]=[N+]=N

| product | barrier (kcal/mol) | reaction energy (kcal/mol) |
|---|---|---|
| N#CC1=CC=C(CCl)[C@H]2NN=N[C@@H]12 | 34.5 ± 0.9 | 8.6 ± 0.9 |
| N#CC1=C[C@H]2N=NN[C@@]2(CCl)C=C1 | 35.9 ± 0.9 | 8.4 ± 0.9 |
| N#C[C@]12C=CC(CCl)=C[C@H]1NN=N2 | 36.9 ± 0.9 | 14.4 ± 0.9 |
| N#CC1=C[C@H]2N[C@@]2(CCl)C=C1.N#N | 40.2 ± 0.9 | -27.4 ± 0.9 |
| N#CC1=CC=C(CCl)CC1N=[N+]=[N-] | 43.2 ± 0.9 | 14.9 ± 0.9 |


COCCl.[N-]=[N+]=N

| product | barrier (kcal/mol) | reaction energy (kcal/mol) |
|---|---|---|
| COC[Cl+][NH-].N#N | 43.1 ± 0.5 | 22.7 ± 0.5 |


Br.Nc1ccc(CCl)cc1

| product | barrier (kcal/mol) | reaction energy (kcal/mol) |
|---|---|---|
| N[C@@]1(Br)C=C[C@@H](CCl)C=C1 | 22.3 ± 0.7 | 15.1 ± 0.8 |
| NC1=C[C@H](Br)[C@@H](CCl)C=C1 | 27.8 ± 0.8 | 10.8 ± 0.8 |
| NC1=CC=C(CCl)C(Br)C1 | 28.9 ± 0.8 | 7.2 ± 0.8 |
| N[C@@H]1C=C[C@](Br)(CCl)C=C1 | 42.4 ± 0.8 | 17.9 ± 0.8 |
| N[C@H]1C=CC(CCl)=C[C@@H]1Br | 51.3 ± 0.8 | 16.9 ± 0.8 |


Br.FCCCl

| product | barrier (kcal/mol) | reaction energy (kcal/mol) |
|---|---|---|
| ClCCBr.F | 45.5 ± 0.3 | -9.0 ± 0.4 |
| Cl.FCCBr | 58.9 ± 0.4 | -2.5 ± 0.4 |